Calculated relative energies of isomers, kcal/mol (gas phase, electronic energies; best shapes found)

| isomer | energy |
|---|---|
| CC(=C=O)C(C)F | 0.0 |
| CC=C=C(F)OC | 34.5 ± 0.5 |
| COC#CC(C)F | 43.0 ± 0.5 |

---

| isomer | energy |
|---|---|
| C[C@@]1(C=N)CCC[C@]1(N)C=N | 0.0 |
| C=CC(N)(C=N)C(C)(C)C=N | 17.8 ± 0.8 |
| C=[C-]C([NH3+])(C=N)C(C)(C)C=N | 79.1 ± 0.8 |

---

| isomer | energy |
|---|---|
| CC1=NC[C@@H](F)[C@H]1C | 0.0 |
| C=C(C)/C(C)=N\CF | 23.1 ± 0.6 |
| C=N/C(C)=C(/C)CF | 26.1 ± 0.6 |

---

| isomer | energy |
|---|---|
| C/C=C1\CCC1=S | 0.0 |
| CCC1=CCC1=S | 1.9 ± 0.5 |
| C1CC2=C(CC2)S1 | 2.0 ± 0.5 |
| C=CC1=C(S)CC1 | 5.1 ± 0.5 |
| S=C1CCC12CC2 | 8.3 ± 0.5 |
| SC1=CCC12CC2 | 18.9 ± 0.5 |

---

| isomer | energy |
|---|---|
| B1NCC12CO2 | 0.0 |
| BN/C=C1/CO1 | 5.3 ± 0.4 |
| BC(C=N)C=O | 7.1 ± 0.4 |
| BC1(C=N)CO1 | 27.8 ± 0.4 |

---

| isomer | energy |
|---|---|
| CC1NC(=O)C2=NOBN21 | 0.0 |
| CC1=[NH+]C(=O)C2=NO[BH2-]N21 | 33.8 ± 0.7 |
| Cc1[nH+]c([O-])c2n1BON2 | 34.0 ± 0.7 |
| CC1=[N+]2[BH2-]ON=C2C(O)=N1 | 40.9 ± 0.7 |
| CC1=[NH+]C(=O)C2[N-]OBN12 | 62.7 ± 0.7 |
| C=C1[NH2+]C(=O)C2=NO[BH2-]N12 | 86.7 ± 0.7 |

---

| isomer | energy |
|---|---|
| O=C1CCC(F)(C=S)C1 | 0.0 |
| C[C@]1(F)[C@@H]2CC(=O)S[C@@H]21 | 0.7 ± 0.6 |
| O=C1C[C@H](F)[C@@H](C=S)C1 | 2.0 ± 0.6 |
| C[C@@H]1[C@@H]2SC(=O)C[C@]12F | 2.4 ± 0.6 |
| O=C1C[C@@H]2[C@H](S)[C@]2(F)C1 | 10.6 ± 0.6 |
| O[C@]12C[C@@H]3[C@H](S1)[C@]3(F)C2 | 10.7 ± 0.6 |
| OC1=C[C@]2(F)[C@H](C1)[C@@H]2S | 21.7 ± 0.6 |

---

| isomer | energy |
|---|---|
| [SiH3]O[BH-]1CC=[NH+]1 | 0.0 |
| BN/C=C/O[SiH3] | 17.7 ± 0.4 |
| [SiH3]OC1BNC1 | 21.7 ± 0.4 |
| C=NBCO[SiH3] | 22.8 ± 0.4 |
| O=CBNC[SiH3] | 31.9 ± 0.4 |
| C=[NH+]/[BH-]=C/O[SiH3] | 44.0 ± 0.4 |

---

| isomer | energy |
|---|---|
| C=C1C=C(O)N=NC1=O | 0.0 |
| C=C1CC(=O)N=NC1=O | 2.5 ± 0.6 |
| C=C1C=C([O-])[NH+]=NC1=O | 9.0 ± 2.3 |
| O=C1CC2=C([O-])[N+](=N1)C2 | 40.6 ± 0.6 |

---

| isomer | energy |
|---|---|
| CC1CC=C(N)CN1C | 0.0 |
| C=CC(N)CN(C)C=C | 24.5 ± 0.6 |
| C=CC(N)C[N+](=C)[CH-]C | 49.6 ± 0.7 |
| C=CC1C[NH+](C)[CH-]CN1 | 72.8 ± 0.6 |